[1,5] hydrogen shift: 10 computed examples (gas phase, no zero-point energy; closed-shell steps only; machine-learned potential)

(barrier, reaction energy; kJ/mol)
CC1=C(/C(N)=C\O)C1>>CC1C/C1=C(\N)C=O  121 ± 2  -100 ± 2
C=C=C1OC(N=O)COC1=S>>C#CC1=C(S)OCC(N=O)O1  150 ± 3  23 ± 3
CC1=CC2CC2=C1F>>CC1=C(F)C2CC2=C1  151 ± 3  -1 ± 2
C=C(N)C1=NCN=C1>>C=C(N)c1c[nH]cn1  153 ± 2  -58 ± 2
C=C(Cl)/C=C(\CC)OOCl>>C/C=C(/C=C(\C)Cl)OOCl  156 ± 3  -6 ± 3
OC1=COCC=C=N1>>OC1=NC#CCOC1  195 ± 2  26 ± 2
CC#C/C(CC)=C(C)/C=N/C>>C=C(/C=N/C)C(=C=CC)CC  222 ± 3  23 ± 3
C=N/C(C)=C/P>>C/N=C(/C)C=P  232 ± 2  -6 ± 2
C=C=C1OC(N=O)COC1=S>>C=C=C1O/C(=N/[O-])COC1=[SH+]  293 ± 9  145 ± 9
N=C1CCN=C1C=O>>NC1=C(C=O)N=CC1  357 ± 2  -36 ± 2